Calculated reaction energies (gas phase, electronic energies; reactants and products apart; closed-shell steps only)

C=C1C(=O)N1F.COC(Cl)C#N
- COC(Cl)C1=NCC2=C(O1)N2F: ΔE 12.0 ± 0.8 kcal/mol  ([4+2] cycloaddition)

---

CCSC(F)C#CNC
- CC=S.CNC=C=CF: ΔE 17.9 ± 0.6 kcal/mol
- CCSC=C=C=NC.F: ΔE 6.6 ± 0.6 kcal/mol  (loss of hydrogen fluoride)
- CCS.CN=C=C=CF: ΔE 21.4 ± 0.7 kcal/mol
- CCSC(/C=N\C)=C/F: ΔE -18.3 ± 0.6 kcal/mol
- CCF.CNC#CC=S: ΔE 13.9 ± 0.6 kcal/mol

---

CC(O)/C=C/CO
- C[C@@H]1O[C@H]1CCO: ΔE 7.5 ± 0.3 kcal/mol
- C=C/C=C/CO.O: ΔE 10.9 ± 0.3 kcal/mol  (loss of water)
- C[C@@H]1O[C@@H]1CCO: ΔE 8.5 ± 0.3 kcal/mol
- CC=C=CCO.O: ΔE 24.2 ± 0.3 kcal/mol  (loss of water)
- C=C=CC(C)O.O: ΔE 22.6 ± 0.3 kcal/mol  (loss of water)
- C/C=C/C=C\O.O: ΔE 5.2 ± 0.3 kcal/mol  (loss of water)
- C=CCO.CC=O: ΔE 15.4 ± 0.3 kcal/mol  (loss of acetaldehyde)
- C.O=C/C=C/CO: ΔE 8.9 ± 0.3 kcal/mol  (loss of methane)
- C=CC(C)O.C=O: ΔE 19.9 ± 0.3 kcal/mol  (loss of formaldehyde)

---

C=CC(=O)N(C)C(C)(C)C=O
- C=[N+](/C([O-])=C\C)C(C)(C)C=O: ΔE 38.0 ± 0.8 kcal/mol  ([1,5] hydrogen shift)
- C=C(C)C=O.C=C/C(O)=N/C: ΔE 26.6 ± 0.8 kcal/mol
- C=C/C(O)=N/C.CC(C)=C=O: ΔE 30.9 ± 0.8 kcal/mol
- C=C[C]O.C=NC(C)(C)C=O: ΔE 83.8 ± 0.8 kcal/mol